[3,3] sigmatropic shift, calculated (gas phase, no zero-point energy; machine-learned potential)

reaction energy, barrier in kcal/mol
- C=CC(OC#N)[Si](C)(C)C → C[Si](C)(C)/C=C\CN=C=O: -26.0 ± 0.7, 16.6 ± 0.7
- C=CC(OC#N)c1ccc(C#N)cc1 → N#Cc1ccc(/C=C/CN=C=O)cc1: -28.9 ± 1.0, 14.7 ± 1.0
- C=C=C=NC(Cl)C(O)=C=C → C=C(C#N)C(=C)/C(O)=C/Cl: -65.7 ± 0.7, 16.5 ± 0.7
- C=CC(OC#N)c1ccco1 → O=C=NC/C=C/c1ccco1: -30.3 ± 0.8, 12.7 ± 0.8
- C=CC(CF)OC#N → O=C=NC/C=C\CF: -23.7 ± 0.6, 20.1 ± 0.6
- C=CC(OC#N)C1CCC1 → O=C=NC/C=C\C1CCC1: -21.7 ± 0.7, 19.9 ± 0.7
- C=CC(Cl)OC#N → O=C=NC/C=C\Cl: -26.6 ± 0.5, 19.9 ± 0.5
- C=CC(CC)OC#N → CC/C=C/CN=C=O: -23.2 ± 0.6, 17.8 ± 0.6
- C=CCC(C)(Cl)C=C → C=CCC/C=C(\C)Cl: 0.0 ± 0.6, 36.9 ± 0.6
- C=C(C)C(Cl)OC(Cl)=C=N → C/C(=C\Cl)CC(=N)C(=O)Cl: -42.1 ± 0.7, 24.1 ± 0.7